Computed activation energies (gas phase, no zero-point energy; relative to separate molecules; ±3 kJ/mol)

N#C[C:3]#[C:4]Cl.O=C(O)/[CH:2]=C/[NH2:1]>>N#C/[CH:3]=[C:4](\Cl)[CH:2](C=[NH:1])C(=O)O
broken N1-H5; formed C2-C4, H5-C3
barrier 88 kJ/mol

ClC#C[C:4]#[N:3].N/C=C/C(=[O:1])[OH:2]>>N/C=C/C([O:1][C:4](C#CCl)=[NH:3])=[O:2]
broken O2-H5; formed O1-C4, H5-N3
barrier 99 kJ/mol

N#C[C:3]#[C:4]Cl.N/[CH:1]=C/C(O)=[O:2]>>N#C[C:3]1=[C:4](Cl)[O:2]C(O)=C[CH:1]1N
formed C1-C3, O2-C4
barrier 108 kJ/mol

ClC#C[C:4]#[N:3].O=C(O)/[CH:2]=C/[NH2:1]>>O=C(O)[CH:2](C=[NH:1])[C:4](C#CCl)=[NH:3]
broken N1-H5; formed C2-C4, H5-N3
barrier 117 kJ/mol